Loss of carbon dioxide, calculated (gas phase, no zero-point energy; products apart; closed-shell steps only)

reaction energy, barrier in eV
C[Si](C)(C)NC(C=O)C(=O)O | C[Si](C)(C)N/C=C/O.O=C=O | +0.11 ± 0.03 | 1.07 ± 0.03
C=C(CC)OC(=O)O | CCC(C)=O.O=C=O | -0.79 ± 0.01 | 1.36 ± 0.01
C=CC(N)C(=O)O | C/C=C/N.O=C=O | -0.46 ± 0.02 | 1.77 ± 0.02
C=CC(NC(F)(F)F)C(=O)O | C/C=C/NC(F)(F)F.O=C=O | -0.41 ± 0.03 | 1.88 ± 0.03
C#CC(NB(O)O)C(=O)O | C=C=CNB(O)O.O=C=O | -0.56 ± 0.03 | 2.00 ± 0.03
O=C(O)C(NCO)c1ccco1 | O=C=O.OCN/C=C1\CC=CO1 | +0.45 ± 0.04 | 2.02 ± 0.04
N#CC(NCF)C(=O)O | N=C=CNCF.O=C=O | +0.79 ± 0.03 | 2.06 ± 0.03
O=C(O)C(N[SiH3])c1ccc(F)cc1 | FC1=CC/C(=C/N[SiH3])C=C1.O=C=O | +0.86 ± 0.04 | 2.25 ± 0.04
CN[C@@H](C(=O)O)[C@@H]1CO1 | CNCC1CO1.O=C=O | -0.19 ± 0.03 | 3.01 ± 0.03
N#CC(NOC(F)(F)F)C(=O)O | N#CCNOC(F)(F)F.O=C=O | -0.48 ± 0.04 | 3.19 ± 0.04
CP(C)C(N)C(=O)O | CP(C)CN.O=C=O | -0.13 ± 0.02 | 3.28 ± 0.02
CC(C)C(N)C(=O)O | CC(C)CN.O=C=O | -0.12 ± 0.02 | 3.32 ± 0.02
[C-]#[N+]C(=C=S)CC(=O)O | O=C=O.[C-]#[N+]C(C)=C=S | -0.37 ± 0.03 | 3.34 ± 0.03
O=C(O)C(N[SiH3])c1ccc(F)cc1 | Fc1ccc(CN[SiH3])cc1.O=C=O | -0.24 ± 0.04 | 3.35 ± 0.04
NC(C(=O)O)c1ccc(F)cc1 | NCc1ccc(F)cc1.O=C=O | -0.20 ± 0.04 | 3.36 ± 0.04
N#Cc1ccc(C(N)C(=O)O)cc1 | N#Cc1ccc(CN)cc1.O=C=O | -0.23 ± 0.04 | 3.36 ± 0.04
NC(C(=O)O)c1ccc(C(F)(F)F)cc1 | NCc1ccc(C(F)(F)F)cc1.O=C=O | -0.22 ± 0.05 | 3.36 ± 0.05
CC(Nc1cccs1)C(=O)O | CCNc1cccs1.O=C=O | -0.19 ± 0.03 | 3.36 ± 0.03
C[Si](C)(C)NC(CO)C(=O)O | C[Si](C)(C)NCCO.O=C=O | -0.12 ± 0.03 | 3.36 ± 0.03
N#CC(N)C(=O)O | N#CCN.O=C=O | -0.40 ± 0.02 | 3.38 ± 0.02
N#CCNC(CN)C(=O)O | N#CCNCCN.O=C=O | -0.10 ± 0.03 | 3.43 ± 0.03
O=C(O)C(NS)c1ccncc1 | O=C=O.SNCc1ccncc1 | -0.26 ± 0.04 | 3.48 ± 0.04
O=C(O)[C@@H](CCl)N[C@H]1CO1 | ClCCNC1CO1.O=C=O | -0.30 ± 0.03 | 3.55 ± 0.03
NCNC(CO)C(=O)O | NCNCCO.O=C=O | -0.24 ± 0.03 | 3.59 ± 0.03
O=C(O)C(CCO)NOC(F)(F)F | O=C=O.OCCCNOC(F)(F)F | -0.34 ± 0.04 | 3.74 ± 0.04